Isomers, calculated energies in kcal/mol (gas phase, electronic energies; best shapes found; ±0.6 kcal/mol)

CCC1=CCCC1(N)N  0
C=CC(N)(N)C(=C)CC  22
C=C[C@]1(N)N[C@]1(C)CC  28

CN[C@]1(C)C(C)=CC[C@H]1C  0
CCC1(NC)CCC=C1C  1
CCC1(C)C(C)=CCN1C  6
C=C=C(C)C(C)(CC)NC  31
C#C[C-](C)C(C)(CC)[NH2+]C  82

NCCCOC(=O)Cl  0
NOC1(Cl)CCCO1  41
C=CCC(O)(Cl)ON  47
NO/C(Cl)=C/CCO  62
NO/C(Cl)=C\CCO  62

C/C=C1\CC(C)OC(=N)O1  0
CCC(=O)CC(C)OC#N  2
C/C=C(/O)CC(C)OC#N  13
C[C@H]1CC(=O)[C@H](C)N[C]O1  30

CC1CSC(=O)C1(C)C  0
CC1(C)CCCSC1=O  6
C=CC(C)(C)C(=O)SC  23
C=CC(C)(SC)C(C)=O  30
C=CC(C)(C)C(=S)OC  37

NC(=O)C1(C(=S)Cl)CC1  0
O=C1NC(S)(Cl)C12CC2  12
N=C(O)C1(C(=S)Cl)CC1  13